Computed reactions, easiest found (gas phase, no zero-point energy; reactants and products apart; closed-shell steps only; ±0.6 kcal/mol)

Reactant: C=C(N)OCC(C)C
Product: C=C(C)C.CC(N)=O
Barrier: 42.8 kcal/mol
Reaction energy: -9.8 kcal/mol

Reactant: C=C(N)OCC(C)C
Product: CC(=N)OCC(C)C
Barrier: 58.7 kcal/mol
Reaction energy: -12.1 kcal/mol

Reactant: C=C(N)OCC(C)C
Product: C=C=N.CC(C)CO
Barrier: 61.2 kcal/mol
Reaction energy: 27.7 kcal/mol

Reactant: C=C(N)OCC(C)C
Product: CC(C)CCC(N)=O
Barrier: 66.8 kcal/mol
Reaction energy: -30.8 kcal/mol

Reactant: C=C(N)OCC(C)C
Product: C[C@@H]1CO[C@](C)(N)C1
Barrier: 78.7 kcal/mol
Reaction energy: -15.4 kcal/mol

Reactant: C=C(N)OCC(C)C
Product: C[C@@H]1CO[C@@](C)(N)C1
Barrier: 83.7 kcal/mol
Reaction energy: -15.1 kcal/mol

Reactant: CN(C)[SiH2]Cl.CNCOC=S
Product: CN(C)[SiH](Cl)N(C)COC=S.[H][H]
Barrier: 45.0 kcal/mol
Reaction energy: -10.2 kcal/mol

Reactant: CNN(C)[Si](C)(C)N
Product: CN[Si](C)(N)N(C)C
Barrier: 66.3 kcal/mol
Reaction energy: -33.3 kcal/mol

Reactant: CNN(C)[Si](C)(C)N
Product: [CH2-][Si](C)([NH3+])N(C)NC
Barrier: 66.8 kcal/mol
Reaction energy: 52.9 kcal/mol

Reactant: CNN(C)[Si](C)(C)N
Product: C=N.CN[Si](C)(C)N
Barrier: 67.7 kcal/mol
Reaction energy: -5.3 kcal/mol

Reactant: CNN(C)[Si](C)(C)N
Product: CN[Si](C)(C)N(C)N
Barrier: 98.2 kcal/mol
Reaction energy: 4.6 kcal/mol